Easiest reactions found, calculated (electronic energies, gas phase; products apart; ±3 kJ/mol)

reactant: CC[C@@]1(Br)SC(=O)[C@@]1(O)S
product: CC[C@@]1(Br)S[C@@]2(O)S[C@]21O
reaction energy: 96 kJ/mol
barrier: 142 kJ/mol

reactant: CC[C@@]1(Br)SC(=O)[C@@]1(O)S
product: CC[C@](S)(Br)[C@]1(O)SC1=O
reaction energy: 60 kJ/mol
barrier: 142 kJ/mol

reactant: CC[C@@]1(Br)SC(=O)[C@@]1(O)S
product: CCC(S)(Br)C(O)=S.[C-]#[O+]
reaction energy: 16 kJ/mol
barrier: 156 kJ/mol

reactant: CC[C@@]1(Br)SC(=O)[C@@]1(O)S
product: CCC(S)(Br)C(=O)S.[C-]#[O+]
reaction energy: 9 kJ/mol
barrier: 164 kJ/mol

reactant: CC[C@@]1(Br)SC(=O)[C@@]1(O)S
product: CCC1(Br)SC(=O)C1=S.O
reaction energy: 43 kJ/mol
barrier: 170 kJ/mol

reactant: CC[C@@]1(Br)SC(=O)[C@@]1(O)S
product: CC/C(Br)=C(/O)S.O=C=S
reaction energy: -22 kJ/mol
barrier: 185 kJ/mol

reactant: CC[C@@]1(Br)SC(=O)[C@@]1(O)S
product: CCC1(Br)SC(=O)C1=O.S
reaction energy: 42 kJ/mol
barrier: 199 kJ/mol

reactant: CC[C@@]1(Br)SC(=O)[C@@]1(O)S
product: CCC(Br)SC(=O)C(O)=S
reaction energy: 2 kJ/mol
barrier: 282 kJ/mol